Lowest calculated barriers found (gas phase, electronic energies; products apart; closed-shell steps only; from a machine-learned potential)

From C/C=C(/Cl)CN
  C=CC(=C)Cl.N   energy change 56 ± 2 kJ/mol, barrier 229 ± 2 kJ/mol  (loss of ammonia)

From C[C@@H]1[C@@H](S)N(C)O[C@@H]1C
  CC1O[NH+](C)C([S-])C1C   energy change 62 ± 3 kJ/mol, barrier 106 ± 3 kJ/mol  ([1,3] hydrogen shift)
  C=N[C@H](S)[C@@H](C)[C@@H](C)O   energy change -95 ± 3 kJ/mol, barrier 245 ± 3 kJ/mol
  C=C[C@H](C)[C@@H](S)N(C)O   energy change 63 ± 3 kJ/mol, barrier 286 ± 3 kJ/mol

From CN(C)/C=C/[SiH3]
  C=C[SiH3].C=NC   energy change 103 ± 2 kJ/mol, barrier 360 ± 2 kJ/mol
  C/N=C/C(C)[SiH3]   energy change -21 ± 2 kJ/mol, barrier 362 ± 2 kJ/mol  ([1,3] shift of a group)
  CN(C)C1=C[SiH2]1.[H][H]   energy change 200 ± 2 kJ/mol, barrier 395 ± 2 kJ/mol  (loss of hydrogen)

From N=C=C=CSC1CO1
  C#CC#N.SC1CO1   energy change 14 ± 2 kJ/mol, barrier 181 ± 2 kJ/mol
  C#CC=N.S=C1CO1   energy change 62 ± 2 kJ/mol, barrier 205 ± 2 kJ/mol
  N=C=C=CSCC=O   energy change -112 ± 2 kJ/mol, barrier 214 ± 9 kJ/mol
  N=C=C=COCC=S   energy change -42 ± 2 kJ/mol, barrier 223 ± 2 kJ/mol
  N#C/C=C/SC1CO1   energy change -156 ± 2 kJ/mol, barrier 292 ± 2 kJ/mol